[1,3] hydrogen shift, calculated barrier and reaction energy (gas phase, no zero-point energy; closed-shell steps only; machine-learned potential)

(barrier, reaction energy; kJ/mol)
CCC(S)(C#CO)CN>>CCC(S)(C=C=O)CN  87 ± 3  -123 ± 3
[O-]CCCC(Cl)B(O)O>>OC[CH-]CC(Cl)B(O)O  163 ± 3  94 ± 3
C=CN(CS)C(O)OC>>C=C[NH+](C[S-])C(O)OC  168 ± 3  110 ± 3
CC(N)SN(S)CO>>CC(N)[SH+]N([S-])CO  170 ± 2  150 ± 2
N/C(O)=C/C(CO)CBr>>[NH3+]/C([O-])=C/C(CO)CBr  174 ± 3  93 ± 3
CP(C)C(Cl)CCC[O-]>>CP(C)C(Cl)C[CH-]CO  176 ± 3  99 ± 3
[O-]CCCC(Cl)c1ccc(F)cc1>>OC[CH-]CC(Cl)c1ccc(F)cc1  176 ± 4  112 ± 4
CN/C(N)=C1/CO1>>CNC(=N)C1CO1  179 ± 2  -110 ± 2
COCC(Cl)CCC[O-]>>COCC(Cl)C[CH-]CO  200 ± 3  109 ± 3
CCSCC(=O)NO>>CCSC/C(O)=N\O  200 ± 2  27 ± 2
CO[C@@](C)(N)[C@H](C)N=S>>COC(C)(N)/C(C)=N\S  213 ± 9  -73 ± 9
CO[C@@](C)(N)[C@H](C)N=S>>COC(C)(N)/C(C)=N/S  227 ± 9  -81 ± 9
C=C(/C=C/S)C(=O)CCC>>C=C(CC=S)C(=O)CCC  237 ± 3  7 ± 3
ON=C=C=CCF>>O=NC=C=CCF  246 ± 2  2 ± 2
CCCC(=S)C(C)CC>>CC/C=C(\S)C(C)CC  261 ± 3  16 ± 3
C[C@@H]1C[C@@H](Br)C=C1P>>C[C@@H]1C[C@@H](Br)CC1=P  274 ± 2  6 ± 2
CCC1C=NCC(=O)C1>>CCC1C=NC=C(O)C1  279 ± 3  29 ± 3
C/C(N)=C/CC(C)Cl>>CC(=N)CCC(C)Cl  282 ± 2  -5 ± 2
CC(=O)/C=C(/[O-])CS>>CC([O-])=C=C(O)CS  295 ± 2  182 ± 2
CC1OC=C(N)CCO1>>CC1OC=C([NH3+])[CH-]CO1  304 ± 3  265 ± 3
C[C@@H](O)[C@@](C)(N=O)[C@H](F)NN>>C[C@@H](O)[C@@](C)(N=O)[C-](F)N[NH3+]  307 ± 3  303 ± 3
NN1CN=CC(O)C1>>[NH3+]N1[CH-]C(O)C=NC1  317 ± 2  310 ± 2
CSC1C(=S)C=C1C>>CSC1=C(S)C=C1C  327 ± 2  155 ± 2
C[C@@H]1CO[C@@H](S)C1=N>>CC1=C(N)C(S)OC1  332 ± 2  -5 ± 2
COC(C)CN(C)OCN>>CO[C-](C)C[NH+](C)OCN  335 ± 3  306 ± 3